[1,3] hydrogen shift: 25 computed examples (gas phase, electronic energies; closed-shell steps only; ±0.6 kcal/mol)

barrier, reaction energy in kcal/mol
- C=CCC([O-])OC → C=C[CH-]C(O)OC: 38, 17
- O=CCCCCl → O/C=C/CCCl: 70, 9
- NC[C@@]12CC[C@@H](O1)[C@@H](N)S2 → NC[C@@]12CC[C-](O1)[C@@H]([NH3+])S2: 72, 64
- C=C(CC[O-])SC → C=C([CH-]CO)SC: 32, 4
- COCCC(Cl)S(C)(=O)=O → C=S(=O)(O)C(Cl)CCOC: 64, 47
- C=C(CCl)CC[O-] → C=C([CH-]CO)CCl: 34, 7
- CCC1OCC(=O)CC1(C)C → CCC1OC=C(O)CC1(C)C: 74, 9
- O=CCCC(Cl)Cc1ccccc1 → O/C=C/CC(Cl)Cc1ccccc1: 69, 9
- NC(=O)CCC(Cl)CC(=O)O → N/C(O)=C/CC(Cl)CC(=O)O: 69, 23
- CC(=O)/C(=C(/C)N)C(O)Br → C=C(O)/C(=C(/C)N)C(O)Br: 68, 21
- C=CC(C=N)C1CCCC1 → C/C=C(/C=N)C1CCCC1: 83, -6
- C/C=C(\N)C(C)Cl → CC/C(N)=C(\C)Cl: 72, 0
- C=C=C=C1CN=CC1(C)Cl → C=C=CC1=CN=CC1(C)Cl: 77, -10
- C=C(C(N)=O)/C(C)=C/CC → C=C(C(=N)O)/C(C)=C/CC: 46, 12
- C=CCC([O-])P(C)C → C=C[CH-]C(O)P(C)C: 35, 11
- C=CCC([O-])c1ccccc1 → C=C[CH-]C(O)c1ccccc1: 33, 9
- CC1(S)NCCN1 → CC1([S-])NCC[NH2+]1: 27, 16
- CS(=O)(=O)CCCCl → C=S(=O)(O)CCCCl: 63, 46
- C=CCC[O-] → [CH2-]/C=C/CO: 30, 4
- CC(N=N)C(C)(C)C → C/C(=N\N)C(C)(C)C: 70, -7
- CC(F)(OCN)OC(N)=S → CC(F)(OCN)OC(=N)S: 44, 14
- COCC(Cl)CCS(C)(=O)=O → COCC(Cl)CC=S(C)(=O)O: 64, 47
- CCC(Cl)S(C)(=O)=O → C=S(=O)(O)C(Cl)CC: 64, 46
- CCC(=O)NCF → CC/C(O)=N\CF: 46, 14
- CS(=O)(=O)CCC(Cl)C(=O)O → CS(=O)(O)=CCC(Cl)C(=O)O: 64, 42